Easiest reactions found, calculated (gas phase, electronic energies; machine-learned potential)

# C=C/C(F)=C(\P)N=O
  C/C=C(/F)C(=P)N=O   Ea = 30.6 ± 0.6 kcal/mol, reaction energy 4.3 ± 0.6 kcal/mol
  O=NC1(P)CC=C1F   Ea = 46.9 ± 2.1 kcal/mol, reaction energy 12.3 ± 0.6 kcal/mol
  C=C/C(F)=C\[PH]#[N+][O-]   Ea = 52.6 ± 2.1 kcal/mol, reaction energy -3.1 ± 2.1 kcal/mol
  C/C=C(\F)C(=P)N=O   Ea = 57.8 ± 0.6 kcal/mol, reaction energy 1.6 ± 2.1 kcal/mol